Computed reactions, easiest found (gas phase, no zero-point energy; reactants and products apart; closed-shell steps only)

reaction, reaction energy, barrier (kcal/mol)
C[C@@H]1[C@H]2O[C@@](F)(Cl)[C@@H]12>>CC(C=O)/C=C(/F)Cl,-20.0 ± 0.6,45.2 ± 2.1
C[C@@H]1[C@H]2O[C@@](F)(Cl)[C@@H]12>>CC(C=O)/C=C(\F)Cl,-20.0 ± 0.6,54.2 ± 0.6
CC1N=NC(F)=CN1>>C/C=N\N=C(\F)C=N,1.1 ± 0.6,26.8 ± 0.6
CC1N=NC(F)=CN1>>C[C-]1N=NC(F)C=[NH+]1,5.3 ± 0.6,31.5 ± 0.6
CC1N=NC(F)=CN1>>CC1N=CC(F)=NN1,-9.5 ± 0.6,43.3 ± 0.6
CC1N=NC(F)=CN1>>CC1=NN=C(F)CN1,-15.9 ± 0.6,45.9 ± 0.6
CC1N=NC(F)=CN1>>C/C=[NH+]\C=C(\F)N=[N-],48.7 ± 0.6,61.3 ± 2.3
CC1N=NC(F)=CN1>>CC1NC=NN=C1F,-13.3 ± 0.6,67.0 ± 0.6
COCN(C)/C=C/CF>>C=O.CN(C)/C=C/CF,14.5 ± 0.6,69.8 ± 0.6
COCN(C)/C=C/CF>>C/N=C\OC.C=CCF,15.9 ± 0.6,81.0 ± 0.7
COCN(C)/C=C/CF>>C/N=C/OC.C=CCF,11.5 ± 0.6,84.5 ± 2.1
CC1ON=C1Cl.FC1=CCNC1>>C[C@@H]1ON[C@@]1(Cl)[C@H]1CNC=C1F,-19.6 ± 0.8,35.0 ± 0.8
CC1ON=C1Cl.FC1=CCNC1>>CC1=C(Cl)N([C@@H]2CNC[C@H]2F)O1,-15.1 ± 0.8,40.4 ± 0.8
CC12CCC(O)=C1N2>>CC1=C(N)C(=O)CC1,-78.4 ± 0.6,12.3 ± 0.6
C=CN(C)C=C.CC(N)(Cl)Br>>C=CN(C)C(C)Cl.CC(=N)Br,-9.6 ± 0.8,26.9 ± 0.8
CC#C/C=C/N(C)Cc1cccs1>>CC#CC[CH-]/[N+](C)=C\c1cccs1,28.9 ± 0.9,48.7 ± 0.9
O=C=C1OC1P>>O=C=CP.[C-]#[O+],-51.6 ± 0.4,20.9 ± 2.0
O=C=C1OC1P>>O=C[C@@]12O[C@@H]1P2,-6.3 ± 0.4,36.9 ± 2.1
O=C=C1OC1P>>O=C=C(P)C=O,-57.8 ± 0.4,39.2 ± 2.1
FC1=C=NOC2N=CCN=C12>>N#C[C@@]1(F)O[C@@H]2N=CCN=C21,-66.1 ± 0.8,3.4 ± 0.8
CC1(F)ONCN1CN>>C/C(F)=N\CN.C=[NH+][O-],32.4 ± 0.7,44.5 ± 0.7
CC1(F)ONCN1CN>>C=N.CC1(F)NCNO1,18.8 ± 0.6,62.7 ± 0.6
CC1(F)ONCN1CN>>C=NOC(C)(F)NCN,3.9 ± 0.7,65.7 ± 0.6
CC1(F)ONCN1CN>>[CH2-]C1(F)ONC[NH+]1CN,65.7 ± 0.6,74.8 ± 0.6
CCCN1CB(C)C1=O>>CCC/N=C/[BH-](C)C#[O+],0.6 ± 0.6,26.9 ± 0.6
CCCN1CB(C)C1=O>>CCCN1CBCC1=O,-17.4 ± 0.6,47.4 ± 0.7
CCCN1CB(C)C1=O>>CB1CCCN(C)C1=O,-22.0 ± 0.6,51.2 ± 0.6
CCCN1CB(C)C1=O>>CB1CCCN(C=O)C1,-24.5 ± 0.6,54.1 ± 0.7
CN(/C=C/CCO)CF>>C=CCN(C)CF.C=O,24.2 ± 0.6,50.9 ± 0.6
CN(/C=C/CCO)CF>>CN(CF)C1CCCO1,-8.9 ± 0.6,60.3 ± 0.6
CN(/C=C/CCO)CF>>CN([C]CCCO)CF,34.5 ± 0.6,62.7 ± 0.6
CN(/C=C/CCO)CF>>C=C/C=C/N(C)CF.O,7.0 ± 0.6,72.5 ± 0.6